Computed reactant, transition state and product (electronic energies, gas phase; ±0.6 kcal/mol)

CP(C)CS(C)=O → [CH2-][S+](C)OP(C)C ([1,3] shift of a group)

Start (Å)
C 0.89 -0.37 0.28
S 1.60 1.14 0.98
C 0.56 1.24 2.43
O 1.20 2.26 0.09
P -0.87 -0.18 -0.29
C -0.58 0.51 -1.96
C -1.13 -1.95 -0.73
H 0.95 -1.14 1.05
H 1.54 -0.65 -0.54
H -0.48 1.30 2.12
H 0.73 0.37 3.07
H 0.86 2.15 2.96
H -0.19 1.52 -1.85
H 0.14 -0.09 -2.53
H -1.52 0.54 -2.49
H -1.20 -2.55 0.17
H -2.08 -2.04 -1.27
H -0.33 -2.34 -1.36

Saddle point (Å), 43.6 kcal/mol above the start
C 0.79 -1.08 0.91
S 1.59 0.43 1.07
C 0.73 1.08 2.51
O 0.88 1.09 -0.15
P -0.75 -0.04 -0.35
C -0.96 1.10 -1.81
C -0.68 -1.55 -1.40
H 0.41 -1.50 1.84
H 1.41 -1.79 0.36
H -0.33 0.88 2.38
H 1.13 0.59 3.39
H 0.92 2.15 2.55
H -1.00 2.13 -1.49
H -0.17 0.99 -2.56
H -1.92 0.83 -2.27
H -0.76 -2.44 -0.78
H -1.49 -1.53 -2.12
H 0.26 -1.60 -1.95

Product (Å), 17.8 kcal/mol from the start
C 1.19 -1.63 1.82
S 1.66 -0.22 1.20
C 0.78 0.98 2.19
O 0.86 0.36 -0.33
P -0.71 -0.08 -0.55
C -1.28 1.40 -1.45
C -0.53 -1.21 -1.98
H 0.21 -1.75 2.26
H 1.76 -2.49 1.51
H -0.28 0.72 2.18
H 1.17 0.93 3.20
H 0.93 1.96 1.76
H -1.35 2.24 -0.76
H -0.59 1.66 -2.25
H -2.26 1.21 -1.87
H -0.08 -2.15 -1.64
H -1.51 -1.43 -2.40
H 0.11 -0.77 -2.75

Changing bonds at start, saddle and product (Å; atoms numbered as listed): C1–P5 1.86, 2.25, 3.41; O4–P5 3.22, 1.99, 1.64


O=C1C[C@@](O)(Br)[C@@H]1Br → Br.O=C1CC(=O)C1Br (loss of hydrogen bromide)

Start (Å)
O -2.33 0.98 0.52
C -1.25 0.52 0.33
C -0.56 -0.78 0.74
C 0.55 -0.44 -0.27
O 1.81 -0.63 0.20
Br 0.26 -1.42 -1.97
C -0.03 0.99 -0.48
Br 0.94 2.36 0.48
H -1.10 -1.71 0.61
H -0.17 -0.70 1.75
H 2.44 -0.19 -0.38
H -0.19 1.34 -1.49

Saddle point (Å), 35.7 kcal/mol above the start
O -2.40 0.89 0.42
C -1.27 0.52 0.37
C -0.48 -0.63 1.04
C 0.63 -0.28 0.09
O 1.75 -0.83 -0.05
Br 0.58 -1.10 -2.60
C -0.02 0.98 -0.41
Br 0.81 2.36 0.71
H -0.88 -1.63 0.88
H -0.26 -0.49 2.10
H 1.93 -0.76 -1.07
H -0.01 1.29 -1.44

Product (Å), 7.3 kcal/mol from the start
O -2.30 1.09 1.09
C -1.31 0.51 0.77
C -0.63 -0.77 1.27
C 0.49 -0.47 0.27
O 1.54 -0.99 0.02
Br 2.00 -0.03 -3.20
C -0.23 0.77 -0.29
Br 0.73 2.42 -0.09
H -1.17 -1.69 1.06
H -0.32 -0.76 2.31
H 2.14 -0.43 -1.84
H -0.55 0.68 -1.33

Bond lengths, start to saddle to product (Å; atoms in order): C4–Br6 1.98, 2.82, 3.81; O5–H11 0.96, 1.04, 2.03; Br6–H11 2.97, 2.07, 1.43